Isomers, calculated energies in kJ/mol (electronic energies, gas phase; best shapes found; from a machine-learned potential, ±2 kJ/mol)

isomer,energy
N=C(CO)C(O)[SiH2]F,0
OC[C@H]1N[SiH2][C@]1(O)F,138
N=C(CO)C(O)(F)[SiH3],192